Addition, calculated reaction energy and barrier (electronic energies, gas phase; relative to separate molecules; closed-shell steps only; ±0.8 kcal/mol)

(reaction energy, barrier; kcal/mol)
C#CC1(O)CC1.O=CC(F)(F)Cl → C=C(C(=O)C(F)(F)Cl)C1(O)CC1: -45.8, 54.2
C=C(S)/C=N/S.N#CCCBr → S=C(/C=N/S)C/N=C/CCBr: -0.6, 39.6
C=C(S)/C=N/S.N#CCCBr → N=C(CCBr)CC(=S)/C=N/S: -9.9, 24.6
CCC1C=CC1.ClC1C=C1 → Cl[C@H]1C[C@@H]1CC[C@@H]1C=CC1: -45.5, 76.6
CPC(C)=C=O.SC1=NCC1 → CP[C@](C)(C=O)[C@@]1(S)CC=N1: -15.3, 45.7
CPC1(C)CS1.NC1(C=O)CO1 → CP(OC[C@]1(N)CO1)[C@@]1(C)CS1: -27.6, 54.1
CSC(=O)C=S.C[C@]1(Br)N[C@@H]1O → CS/C(O)=C/SO[C@H]1N[C@]1(C)Br: 2.3, 21.5
C=CC(=O)C#N.CC(Cl)=C=NCl → C=CC(O)(C#N)/C(=N/Cl)C(=C)Cl: -22.5, 32.3
ClC#CCCBr.O=C(F)C1C=N1 → F[C@H](OC(Cl)=C=CCBr)[C@@H]1C=N1: 4.9, 54.4
C/C(F)=C\S.C=C(Br)CCC → CC/C=C(/Br)CC(C)(F)CS: -25.9, 37.1
C=C(F)PC.OC1=C(F)CO1 → C/P=C(\F)C[C@]1(O)OC[C@H]1F: -43.2, 25.6
C=C(C)C(C)=N.C=C(C)N(C)P1NS1 → C=C(CC(C)(C)N(C)P1NS1)C(C)=N: -16.8, 44.9
CPC(C)=C=O.SC1=NCC1 → C/P=C(\C)C(=O)C1(S)CCN1: -18.3, 28.7
C/C=C(/N)OC.C=NOC1CC1 → C=CC(N)(CNOC1CC1)OC: -9.4, 44.5
B/C(N)=N/O.BrC#CC1CN1 → N/C([BH2-]C(Br)=C=C1CN1)=[NH+]\O: -24.6, 11.2
C/C=C\N.C=C=C1OCS1 → C#C[C@]1([C@H](N)CC)OCS1: -23.1, 34.4
COC(S)=C=O.O=C(O)CCO → COC(=S)C(=O)C(O)(O)CCO: -23.1, 28.5
C=C(F)C(C)C.O=C1C2CCN12 → CC(C)=C(F)C[C@]1(O)[C@H]2CCN21: -25.6, 25.8
O=COPCF.S=C=NC1CO1 → FCPOCOC(=S)/N=C1\CO1: 16.3, 59.5
C#CC1(O)CC1.O=CC(F)(F)Cl → C#CC1(OC(O)C(F)(F)Cl)CC1: -18.2, 29.7
O=C(F)C#CO.O=C1OOC2=C1S2 → O=C=C(C(=O)F)[C@]12OOC(=O)[C@H]1S2: -118.8, -7.1
C#CC#CCBr.CS/C(S)=C/Cl → C=C(C#CCBr)C(Cl)C(=S)SC: -44.8, 23.4
CC=C=C=CC.C[SiH](O)SN → CC=C=C(CC)[Si](C)(O)SN: -42.4, 48.5
C=C(F)C(=S)C1=NOO1.COC(N)=S → COC(=N)SC(C)(F)C(=S)C1=NOO1: -4.8, 40.8
CCC(N)N.OC=C1CC1 → NC(N)CCC(O)C1CC1: -31.4, 95.0